[R]C(O)CC (loss of ethane): computed barriers for 6 substituents R (electronic energies, gas phase; products apart; closed-shell steps only; lowest routes found; ±0.5 kcal/mol)

R = 4-aminophenyl: CCC(O)c1ccc(N)cc1 → CC.Nc1ccc(C=O)cc1

| R | barrier relative to R = H (kcal/mol) | reaction energy (kcal/mol) |
|---|---|---|
| H | 0.0 | 18.1 |
| dimethylamino | -15.0 | -3.5 |
| chloromethyl | 2.7 | 18.1 |
| hydroxymethyl | -1.0 | 13.8 |
| 4-aminophenyl | -2.8 | 9.2 |
| difluoromethyl | 6.5 | 22.5 |
(R = H: 91.3 kcal/mol)